Loss of nitrogen, calculated (gas phase, electronic energies; products apart; closed-shell steps only; ±3 kJ/mol)

barrier, reaction energy in kJ/mol
- CCC(C)C#CN=N → C#CC(C)CC.N#N: 261, -248
- C=C(CN)[C@H]1N=N[Si@@H]1C → C=C1[CH-][SiH](C)[NH2+]C1.N#N: 82, -144
- CCC(C)/C=C/N=N → C=CC(C)CC.N#N: 326, -205
- N=NC(=O)OC=C=CN → N#N.NC=C=CO[C]O: 123, -50